Computed reactions, easiest found (electronic energies, gas phase; relative to separate molecules; products apart, ions in contact; closed-shell steps only; machine-learned potential)

Start: F[C@@H]1C[C@@H]1[SiH3]
1. C1=CC1.F[SiH3]; Ea = 208 ± 2 kJ/mol, reaction energy 30 ± 1 kJ/mol
2. C=C(F)C[SiH3]; Ea = 278 ± 9 kJ/mol, reaction energy -47 ± 1 kJ/mol
3. FC/C=C\[SiH3]; Ea = 282 ± 8 kJ/mol, reaction energy -23 ± 1 kJ/mol
4. C=C([SiH3])CF; Ea = 306 ± 2 kJ/mol, reaction energy -26 ± 1 kJ/mol
5. F.[SiH3]C1C=C1; Ea = 338 ± 2 kJ/mol, reaction energy 167 ± 1 kJ/mol

Start: CC[C@@H](CN)[C@@H](C)CBr
1. CC[C@H]1C[NH2+]C[C@@H]1C.[Br-]; Ea = 111 ± 3 kJ/mol, reaction energy 76 ± 3 kJ/mol
2. CCC(CN)C(C)(C)Br; Ea = 240 ± 3 kJ/mol, reaction energy -9 ± 3 kJ/mol
3. CCC(C=[NH2+])C(C)C.[Br-]; Ea = 266 ± 3 kJ/mol, reaction energy 12 ± 3 kJ/mol
4. C=C(CC)C(C)CBr.N; Ea = 308 ± 3 kJ/mol, reaction energy 49 ± 3 kJ/mol
5. C=N.CCCC(C)CBr; Ea = 438 ± 3 kJ/mol, reaction energy 86 ± 3 kJ/mol

Start: CCN1SC1F
1. CC/N=[S+]/[CH-]F; Ea = 183 ± 2 kJ/mol, reaction energy 108 ± 2 kJ/mol
2. CC/N=C(/F)S; Ea = 187 ± 9 kJ/mol, reaction energy -90 ± 2 kJ/mol
3. CC/N=C(\F)S; Ea = 197 ± 9 kJ/mol, reaction energy -90 ± 2 kJ/mol
4. C/C=N/C(F)S; Ea = 200 ± 9 kJ/mol, reaction energy -76 ± 2 kJ/mol
5. CCN(F)C=S; Ea = 291 ± 9 kJ/mol, reaction energy 92 ± 2 kJ/mol

Start: NC1=NC=C(Cl)C1Cl
1. NC1N=CC(Cl)=C1Cl; Ea = 163 ± 2 kJ/mol, reaction energy 33 ± 2 kJ/mol
2. NC1=C(Cl)C(Cl)C=N1; Ea = 174 ± 2 kJ/mol, reaction energy 16 ± 2 kJ/mol
3. NC1=CC(Cl)(Cl)C=N1; Ea = 217 ± 9 kJ/mol, reaction energy 27 ± 2 kJ/mol
4. N=C1NC=C(Cl)C1Cl; Ea = 229 ± 2 kJ/mol, reaction energy 8 ± 2 kJ/mol
5. N=C1N=C[C@@H](Cl)[C@@H]1Cl; Ea = 357 ± 2 kJ/mol, reaction energy 12 ± 2 kJ/mol

Start: NC1=N[C@@H](S)C[C@H]1N
1. NC1=[NH+][C@@H]([S-])C[C@H]1N; Ea = 129 ± 2 kJ/mol, reaction energy 69 ± 2 kJ/mol
2. N[C@@H]1CC=N[C@]1(N)S; Ea = 169 ± 2 kJ/mol, reaction energy 45 ± 2 kJ/mol
3. N=C1N[C@@H](S)C[C@H]1N; Ea = 233 ± 2 kJ/mol, reaction energy 14 ± 2 kJ/mol
4. N[C@@H]1C[C@@H]2SN2[C@H]1N; Ea = 314 ± 9 kJ/mol, reaction energy 138 ± 2 kJ/mol
5. CC(N)/C(N)=N\C=S; Ea = 324 ± 2 kJ/mol, reaction energy 37 ± 2 kJ/mol
6. NC1=C(N)NC(S)C1; Ea = 372 ± 2 kJ/mol, reaction energy 60 ± 2 kJ/mol

Start: CC1=C(N)C1O.NCOC(N)=S
1. CC1=C(N[C@@](N)(S)OCN)[C@@H]1O; Ea = 177 ± 4 kJ/mol, reaction energy 30 ± 4 kJ/mol
2. CC1=C(N)C1OC(N)=S.NCO; Ea = 240 ± 4 kJ/mol, reaction energy -7 ± 4 kJ/mol

Start: NNC1(O)CCN1
1. NCCC(=O)NN; Ea = 150 ± 2 kJ/mol, reaction energy -117 ± 2 kJ/mol
2. NCC/C(O)=N/N; Ea = 173 ± 2 kJ/mol, reaction energy -75 ± 2 kJ/mol
3. NN.O=C1CCN1; Ea = 179 ± 2 kJ/mol, reaction energy 9 ± 2 kJ/mol
4. N/N=C1/CCN1.O; Ea = 193 ± 2 kJ/mol, reaction energy 28 ± 2 kJ/mol
5. NCC/C(O)=N\N; Ea = 213 ± 2 kJ/mol, reaction energy -58 ± 2 kJ/mol
6. CCNC(=O)NN; Ea = 254 ± 2 kJ/mol, reaction energy -141 ± 2 kJ/mol

Start: N=C1CCCNN1
1. NC1=NNCCC1; Ea = 181 ± 2 kJ/mol, reaction energy -27 ± 2 kJ/mol
2. N=CCCC(=N)N; Ea = 254 ± 2 kJ/mol, reaction energy -72 ± 2 kJ/mol
3. NC1=CCCNN1; Ea = 283 ± 2 kJ/mol, reaction energy 32 ± 2 kJ/mol
4. NC12CCCN1N2; Ea = 308 ± 2 kJ/mol, reaction energy 62 ± 2 kJ/mol
5. C=NNC(=N)CC; Ea = 460 ± 2 kJ/mol, reaction energy 28 ± 2 kJ/mol